Computed reactions and their energies (electronic energies, gas phase; relative to separate molecules; ±0.8 kcal/mol)

C/C=C/C(=N)S.N=CSC(=O)O
  CC(CC(=N)S)OC(=O)SC=N   reaction energy -11.7 kcal/mol  (addition)
  CCC(OC(=O)SC=N)C(=N)S   reaction energy -9.7 kcal/mol  (addition)